Loss of carbon dioxide, calculated barrier and reaction energy (gas phase, electronic energies; products apart; closed-shell steps only; machine-learned potential)

(barrier, reaction energy; kcal/mol)
C/C(CC(=O)O)=C(\O)F>>CC(C)=C(O)F.O=C=O  75.9 ± 0.6  -5.5 ± 0.6
C[C@@H](C(=O)O)[C@@H](S)CCF>>CCC(S)CCF.O=C=O  76.8 ± 0.7  -5.0 ± 0.7
N#C[C@@H]1O[C@@H]1C(=O)O>>N#CC1CO1.O=C=O  77.8 ± 0.6  -8.2 ± 0.6
C/C(CC(=O)O)=C(\O)F>>C=C(C)C(O)F.O=C=O  50.6 ± 0.6  -6.2 ± 0.6
O=C(O)C[C@@H]1O[C@H]1B(O)O>>C[C@@H]1O[C@H]1B(O)O.O=C=O  81.2 ± 0.7  -4.0 ± 0.7
CC(C)[C@@H]1O[C@H]1C(=O)O>>CC(C)C1CO1.O=C=O  77.5 ± 0.4  -4.6 ± 0.4
C/C(N=C=N)=N/C(=O)O>>CC(=N)N=C=N.O=C=O  33.1 ± 0.6  -5.5 ± 0.6
O=C(O)C(F)C1CC1>>FCC1CC1.O=C=O  78.6 ± 0.6  -7.4 ± 0.6
CO[C@@H]1O[C@H]1C(=O)O>>COC1CO1.O=C=O  77.5 ± 0.3  -5.6 ± 0.3
C[Si](C)(C)[C@@H]1O[C@@H]1CC(=O)O>>C[C@H]1O[C@H]1[Si](C)(C)C.O=C=O  78.4 ± 0.8  -5.5 ± 0.8
C=CC[C@@H]1O[C@H]1CC(=O)O>>C=CC[C@@H]1O[C@H]1C.O=C=O  79.0 ± 0.4  -5.7 ± 0.4
O=C(O)C#CC1=CC(F)C1>>C#CC1=CC(F)C1.O=C=O  63.4 ± 0.7  -8.0 ± 0.7